Easiest reactions found, calculated (gas phase, electronic energies; products apart; closed-shell steps only; machine-learned potential)

Reactant: CCC(F)CC
Product: C/C=C\CC.F
Barrier: 60.2 ± 0.4 kcal/mol
Reaction energy: 16.5 ± 0.4 kcal/mol

Reactant: CCC(F)CC
Product: C/C=C/CC.F
Barrier: 60.8 ± 0.4 kcal/mol
Reaction energy: 15.3 ± 0.4 kcal/mol

Reactant: CCC(F)CC
Product: CCC1CC1.F
Barrier: 81.1 ± 0.4 kcal/mol
Reaction energy: 23.1 ± 0.4 kcal/mol

Reactant: CCC(F)CC
Product: C=CCC.CF
Barrier: 109.0 ± 0.5 kcal/mol
Reaction energy: 31.1 ± 0.4 kcal/mol

Reactant: CCC(F)CC
Product: C[C@@H]1[C@H](C)[C@H]1F.[H][H]
Barrier: 119.3 ± 2.0 kcal/mol
Reaction energy: 47.8 ± 0.4 kcal/mol

* * *

Reactant: C=NN(CC)C(C)CN
Product: CCN(NC)C(C)C=N
Barrier: 43.0 ± 0.6 kcal/mol
Reaction energy: 4.2 ± 0.6 kcal/mol

Reactant: C=NN(CC)C(C)CN
Product: C/N=N/C(C)CN.C=C
Barrier: 54.8 ± 0.6 kcal/mol
Reaction energy: 17.5 ± 0.6 kcal/mol

Reactant: C=NN(CC)C(C)CN
Product: C=CCN.CC/N=N\C
Barrier: 60.6 ± 0.7 kcal/mol
Reaction energy: 27.7 ± 0.6 kcal/mol

Reactant: C=NN(CC)C(C)CN
Product: C=C.C=NNC(C)CN
Barrier: 73.6 ± 0.6 kcal/mol
Reaction energy: 19.9 ± 0.6 kcal/mol

Reactant: C=NN(CC)C(C)CN
Product: C/C=C/N.C=NNCC
Barrier: 75.3 ± 0.7 kcal/mol
Reaction energy: 14.5 ± 0.6 kcal/mol